Lowest calculated barriers found (electronic energies, gas phase; products apart; machine-learned potential)

reactant: C[C@@]1(S)OCC[C@H]1CF
product: CC(=S)C(CF)CCO
barrier: 154 ± 3 kJ/mol
reaction energy: +34 ± 3 kJ/mol

reactant: C[C@@]1(S)OCC[C@H]1CF
product: C=C1OCCC1CF.S
barrier: 211 ± 3 kJ/mol
reaction energy: +81 ± 3 kJ/mol

reactant: C[C@@]1(S)OCC[C@H]1CF
product: C=C(S)C(CF)CCO
barrier: 297 ± 3 kJ/mol
reaction energy: +56 ± 3 kJ/mol

reactant: C[C@@]1(S)OCC[C@H]1CF
product: CC(=S)OCCCCF
barrier: 317 ± 3 kJ/mol
reaction energy: +5 ± 3 kJ/mol

reactant: C[C@@]1(S)OCC[C@H]1CF
product: C[C@H](S)[C@H](CF)CC=O
barrier: 351 ± 9 kJ/mol
reaction energy: +14 ± 3 kJ/mol

reactant: C[C@@]1(S)OCC[C@H]1CF
product: C.FCC1CCOC1=S
barrier: 358 ± 9 kJ/mol
reaction energy: +27 ± 3 kJ/mol

reactant: C[C@@]1(S)OCC[C@H]1CF
product: C=C[C@@H](CF)[C@@](C)(O)S
barrier: 361 ± 3 kJ/mol
reaction energy: +48 ± 3 kJ/mol

reactant: CNC(C)(S)C(=O)O
product: C[NH2+]C(C)([S-])C(=O)O
barrier: 108 ± 2 kJ/mol
reaction energy: +54 ± 2 kJ/mol

reactant: CNC(C)(S)C(=O)O
product: CNC1(C)SC1(O)O
barrier: 154 ± 2 kJ/mol
reaction energy: +79 ± 2 kJ/mol

reactant: CNC(C)(S)C(=O)O
product: C/N=C(\C)C(=O)O.S
barrier: 159 ± 2 kJ/mol
reaction energy: +45 ± 2 kJ/mol

reactant: CNC(C)(S)C(=O)O
product: C=C(NC)C(=O)O.S
barrier: 177 ± 2 kJ/mol
reaction energy: +54 ± 2 kJ/mol

reactant: CNC(C)(S)C(=O)O
product: C/[NH+]=C(\C)C([O-])=S.O
barrier: 201 ± 2 kJ/mol
reaction energy: +102 ± 2 kJ/mol

reactant: CNC(C)(S)C(=O)O
product: C=N.CC(S)=C(O)O
barrier: 278 ± 2 kJ/mol
reaction energy: +153 ± 2 kJ/mol

reactant: CNC(C)(S)C(=O)O
product: CN1C(O)(O)C1(C)S
barrier: 289 ± 2 kJ/mol
reaction energy: +136 ± 2 kJ/mol

reactant: C/N=N/CS
product: CNN1CS1
barrier: 137 ± 2 kJ/mol
reaction energy: +69 ± 1 kJ/mol

reactant: C/N=N/CS
product: C/N=[NH+]/C[S-]
barrier: 141 ± 1 kJ/mol
reaction energy: +110 ± 1 kJ/mol

reactant: C/N=N/CS
product: C=NN(C)S
barrier: 232 ± 1 kJ/mol
reaction energy: +48 ± 1 kJ/mol

reactant: C/N=N/CS
product: CN/N=C/S
barrier: 259 ± 1 kJ/mol
reaction energy: -1 ± 1 kJ/mol

reactant: C/N=N/CS
product: CN/N=C\S
barrier: 266 ± 1 kJ/mol
reaction energy: -17 ± 2 kJ/mol

reactant: C/N=N/CS
product: C=NN=C.S
barrier: 270 ± 9 kJ/mol
reaction energy: +66 ± 1 kJ/mol

reactant: C/N=N/CS
product: C=NNCS
barrier: 275 ± 1 kJ/mol
reaction energy: -3 ± 1 kJ/mol